Calculated reaction energies (gas phase, electronic energies; relative to separate molecules; ±4 kJ/mol)

C([C-]1C2O[S+]12)#[C:2][F:1].O=C(F)[CH:3]1C[BH:4]1>>O=C(F)[CH:3](C[BH:4][F:1])[C:2]#C[C-]1C2O[S+]12
broken F1-C2, C3-B4; formed F1-B4, C2-C3
ΔE -420 kJ/mol

F[C:1]#C[C-]1[CH:2]2O[S+:3]12.F[C:5](C1BC1)=[O:4]>>F[C:1]1=C=C2[C@H:2](O[S:3]2)[C@@:5](F)([C@@H]2BC2)[O:4]1
broken C2-S3; formed C1-O4, C2-C5
ΔE -16 kJ/mol